C=C=CSC with 6 partners: lowest computed barriers found (gas phase, electronic energies; reactants and products apart; ±2 kJ/mol)

| partner | products | barrier (kJ/mol) | reaction energy (kJ/mol) |
|---|---|---|---|
| hydrogen chloride | C=CC(Cl)SC | 77 | -111 |
| 1-methoxybutadiene | C=C1CC=C[C@@H](OC)[C@H]1SC | 85 | -213 |
| vinyl alcohol | C=C(CC=O)CSC | 95 | -183 |
| methyl hydroperoxide | C=C=CS(C)=O.CO | 120 | -173 |
| N,N-dimethylvinylamine | CSC#CCCCN(C)C | 141 | -82 |
| methanethiol | CS/C=C(/C)SC | 206 | -152 |